Computed reactions, easiest found (electronic energies, gas phase; reactants and products apart; closed-shell steps only; machine-learned potential)

C=C(O)COC(C)=O

| product | barrier (kcal/mol) | reaction energy (kcal/mol) |
|---|---|---|
| CC1(O)CC(=O)CO1 | 48.3 ± 0.3 | -2.2 ± 0.3 |
| C=C(CO)OC(C)=O | 60.4 ± 0.3 | 7.2 ± 0.3 |
| CC(=O)COC(C)=O | 60.6 ± 0.3 | -9.1 ± 0.3 |
| C=C(O)CO.C=C=O | 79.5 ± 0.3 | 41.4 ± 0.3 |
| CC1OCC(=O)CO1 | 81.2 ± 0.3 | 13.2 ± 0.3 |
| C.C=C1COC(=O)O1 | 90.8 ± 0.3 | 7.7 ± 0.3 |


S/C(=C/Cl)[C-]1C2O[S+]12.S=N[C@@]12C[C@@H]1C2

| product | barrier (kcal/mol) | reaction energy (kcal/mol) |
|---|---|---|
| [S-]/C(=C1/C2O[S+]12)[C@H](Cl)N(S)[C@@]12C[C@@H]1C2 | 12.6 ± 1.0 | -28.0 ± 1.0 |


O/C(=C/[SiH3])CC1CC1

| product | barrier (kcal/mol) | reaction energy (kcal/mol) |
|---|---|---|
| O=C(C[SiH3])CC1CC1 | 56.3 ± 0.6 | -9.0 ± 0.6 |
| C1=CC1.C=C(O)C[SiH3] | 74.7 ± 0.6 | 53.2 ± 0.6 |
| O.[SiH3]C#CCC1CC1 | 75.9 ± 0.6 | 22.8 ± 0.6 |
| O.[SiH3]C=C=CC1CC1 | 86.0 ± 0.6 | 28.0 ± 0.6 |
| CC1CC1.O=C=C[SiH3] | 89.4 ± 0.6 | 11.0 ± 0.6 |
| C1CC1.C=C(O)C=[SiH2] | 89.5 ± 0.6 | 44.1 ± 0.6 |


C[Si@H]1C[C@](N)(O)CCO1

| product | barrier (kcal/mol) | reaction energy (kcal/mol) |
|---|---|---|
| C[SiH]1CC(=O)CCO1.N | 40.1 ± 0.6 | 6.7 ± 0.6 |
| C[SiH]1CC(=N)CCO1.O | 48.5 ± 0.6 | 11.3 ± 0.6 |
| C[SiH](C)OCCC(N)=O | 68.6 ± 0.6 | -8.7 ± 0.6 |


CS[C@H]1CO[C@@H](C)[SiH2]1

| product | barrier (kcal/mol) | reaction energy (kcal/mol) |
|---|---|---|
| CS[C@H]1C[OH+][C@@H](C)[SiH-]1 | 71.8 ± 0.6 | 57.7 ± 0.6 |
| C[SiH2]C(C)OCC=S | 76.3 ± 0.6 | 13.0 ± 0.6 |
| CC[SiH2]C(C=O)SC | 79.4 ± 2.1 | -8.8 ± 0.6 |


C=C(C)CC(=C)O

| product | barrier (kcal/mol) | reaction energy (kcal/mol) |
|---|---|---|
| C=C(C)C.C=C=O | 42.2 ± 0.3 | 16.5 ± 0.3 |
| C=C(C)CC(C)=O | 58.6 ± 2.1 | -10.7 ± 0.3 |
| C[C@]12CC[C@@]1(O)C2 | 64.7 ± 0.3 | 16.8 ± 0.3 |
| CC1CCC(=O)C1 | 67.7 ± 2.0 | -25.8 ± 0.3 |


C=CONC(=N)CCC

| product | barrier (kcal/mol) | reaction energy (kcal/mol) |
|---|---|---|
| CCCC(=N)NCC=O | 29.7 ± 0.7 | -49.1 ± 0.6 |
| C=CON/C(N)=C/CC | 68.6 ± 0.6 | 7.1 ± 0.6 |
| CCCC1=NOCCN1 | 69.1 ± 0.6 | -18.4 ± 0.6 |
| CCCC1=NC(C)ON1 | 69.4 ± 0.7 | -20.1 ± 0.6 |
| C=COC(=N)NCCC | 79.7 ± 0.7 | -39.2 ± 0.6 |


N=C(O)C(=C=O)OCCN

| product | barrier (kcal/mol) | reaction energy (kcal/mol) |
|---|---|---|
| NCCOC(=C=O)C(N)=O | 35.2 ± 0.7 | -15.3 ± 0.7 |
| N=C(O)C1=C(O)C(CN)O1 | 66.3 ± 0.7 | 3.4 ± 0.7 |
| N#CC(=C=O)OCCN.O | 69.4 ± 0.7 | 14.4 ± 0.7 |
| C=N.COC(=C=O)C(=N)O | 115.2 ± 0.7 | 25.3 ± 0.7 |


C/N=C/SSC

| product | barrier (kcal/mol) | reaction energy (kcal/mol) |
|---|---|---|
| C=S.CNC=S | 41.0 ± 0.4 | 19.7 ± 0.4 |
| C/N=C/S.C=S | 74.9 ± 0.4 | 31.4 ± 0.4 |


S[C@@]1(Cl)O[C@H]2C[C@H](O2)O1

| product | barrier (kcal/mol) | reaction energy (kcal/mol) |
|---|---|---|
| Cl.S=C1O[C@@H]2C[C@H](O1)O2 | 25.4 ± 0.6 | -3.5 ± 0.6 |
| O=C(S)Cl.O=CCC=O | 28.9 ± 0.6 | -18.2 ± 0.7 |
| O[C@H]1C[C@@H](OC(=S)Cl)O1 | 40.3 ± 0.7 | -11.6 ± 0.7 |


CCC(F)C=O.c1cso[nH][nH]1

| product | barrier (kcal/mol) | reaction energy (kcal/mol) |
|---|---|---|
| CC[C@H](F)[C@H](O)[C@H]1C=NNOS1 | 24.3 ± 0.8 | -29.5 ± 0.8 |
| CC[C@H](F)[C@@H](O)n1[nH]ccso1 | 25.7 ± 0.8 | -20.4 ± 0.8 |
| CC[C@H](F)[C@H](O)[N+](=N)/C=C\S[O-] | 25.8 ± 0.8 | -44.0 ± 0.8 |
| CC/C(F)=C/OC1CNNOS1 | 44.5 ± 0.8 | -10.6 ± 0.8 |


C=C=C1O[C@H](C)[C@H](Cl)S1

| product | barrier (kcal/mol) | reaction energy (kcal/mol) |
|---|---|---|
| C=CC(=O)SC(Cl)C=C | 49.6 ± 0.6 | -18.2 ± 0.6 |
| C=C=C(O)SC(Cl)C=C | 67.8 ± 0.6 | 15.0 ± 0.6 |